Calculated start, saddle point and product (gas phase, electronic energies; ±0.6 kcal/mol)

C=C(NC)C(=N)/C(=C/Cl)CC → CC/C(=C\Cl)C(=N)/C(C)=N\C ([1,3] hydrogen shift)

24
reactant, positions in Å
C -0.438 0.144 -2.850
C -0.827 0.102 -1.570
N -2.054 -0.421 -1.143
C -2.775 0.337 -0.128
C 0.113 0.555 -0.497
N 0.583 1.741 -0.606
C 0.486 -0.386 0.591
C 0.181 -1.681 0.442
Cl 0.634 -2.892 1.581
C 1.274 0.129 1.763
C 2.783 0.056 1.521
H 0.554 0.481 -3.101
H -1.099 -0.165 -3.648
H -2.640 -0.637 -1.936
H -3.703 -0.180 0.100
H -2.183 0.375 0.784
H -3.000 1.362 -0.436
H 1.239 1.937 0.150
H -0.377 -2.066 -0.396
H 1.023 -0.463 2.642
H 0.975 1.154 1.980
H 3.088 -0.976 1.355
H 3.330 0.442 2.380
H 3.073 0.635 0.645

24
transition state, 61.9 kcal/mol above the reactant
C -0.580 -0.098 -2.900
C -0.811 0.066 -1.498
N -2.045 -0.340 -1.267
C -2.868 0.139 -0.163
C 0.101 0.580 -0.431
N 0.474 1.798 -0.555
C 0.505 -0.331 0.668
C 0.181 -1.628 0.565
Cl 0.632 -2.806 1.736
C 1.313 0.216 1.808
C 2.815 0.160 1.526
H 0.413 -0.338 -3.265
H -1.059 0.695 -3.471
H -1.964 -0.650 -2.526
H -3.599 -0.623 0.093
H -2.251 0.355 0.708
H -3.393 1.050 -0.450
H 1.079 2.072 0.219
H -0.381 -2.038 -0.259
H 1.091 -0.361 2.704
H 1.004 1.242 2.015
H 3.133 -0.873 1.390
H 3.379 0.586 2.355
H 3.070 0.711 0.621

24
product, -5.2 kcal/mol relative to the reactant
C -0.394 -0.260 -2.732
C -1.050 0.039 -1.419
N -2.294 -0.173 -1.262
C -2.924 0.146 0.005
C -0.132 0.609 -0.364
N 0.183 1.840 -0.502
C 0.378 -0.293 0.697
C 0.002 -1.578 0.657
Cl 0.555 -2.765 1.773
C 1.331 0.251 1.719
C 2.773 0.256 1.210
H 0.399 -0.997 -2.601
H 0.064 0.646 -3.125
H -1.134 -0.639 -3.431
H -3.357 -0.765 0.417
H -2.261 0.594 0.751
H -3.744 0.835 -0.188
H 0.817 2.143 0.236
H -0.678 -1.974 -0.083
H 1.264 -0.353 2.621
H 1.027 1.262 1.998
H 3.101 -0.761 1.000
H 3.443 0.683 1.954
H 2.868 0.835 0.292

Changing bonds at start, saddle and product (Å; atoms numbered as listed): N3-H14 1.01, 1.30, 2.50; C1-H14 2.51, 1.54, 1.09


CC(C)=NCC(C)C → C=CC.C=NC(C)C (loss of propene)

23
reactant, positions in Å
C 0.133 -1.558 2.441
C -0.268 -0.409 1.558
C -0.229 0.938 2.239
N -0.606 -0.673 0.360
C -1.018 0.366 -0.565
C -0.070 0.441 -1.764
C 1.320 0.887 -1.335
C -0.014 -0.879 -2.522
H 0.017 -2.497 1.909
H 1.170 -1.445 2.760
H -0.478 -1.572 3.345
H -0.245 1.777 1.552
H -1.081 1.029 2.914
H 0.671 1.008 2.849
H -2.012 0.091 -0.925
H -1.100 1.359 -0.113
H -0.485 1.204 -2.430
H 1.981 0.982 -2.196
H 1.289 1.852 -0.826
H 1.761 0.159 -0.654
H 0.583 -0.776 -3.429
H -1.012 -1.210 -2.809
H 0.429 -1.658 -1.903

23
transition state, 61.1 kcal/mol above the reactant
C 0.741 -1.357 2.094
C 0.063 -0.291 1.263
C -0.078 1.047 1.983
N -0.941 -0.759 0.462
C -1.533 0.132 -0.306
C -0.022 0.498 -1.720
C 1.164 0.634 -0.991
C -0.189 -0.691 -2.632
H 0.786 -2.289 1.538
H 1.750 -1.053 2.371
H 0.181 -1.532 3.015
H -0.195 1.884 1.299
H -0.946 1.020 2.644
H 0.807 1.236 2.589
H -2.295 -0.235 -0.983
H -1.639 1.175 -0.010
H -0.532 1.408 -2.009
H 1.962 -0.078 -1.171
H 1.486 1.620 -0.681
H 0.847 0.046 0.294
H 0.469 -0.607 -3.499
H -1.211 -0.783 -2.996
H 0.061 -1.608 -2.100

23
product, 27.5 kcal/mol relative to the reactant
C -0.235 -1.765 2.056
C -0.215 -0.580 1.099
C -0.123 0.736 1.853
N -1.348 -0.742 0.189
C -2.232 0.163 0.111
C 0.818 0.886 -2.062
C 1.825 1.538 -1.480
C 0.860 -0.549 -2.471
H -0.281 -2.701 1.502
H 0.657 -1.766 2.682
H -1.110 -1.710 2.705
H -0.079 1.588 1.175
H -0.968 0.870 2.531
H 0.787 0.740 2.453
H -3.067 0.008 -0.564
H -2.211 1.094 0.678
H -0.108 1.419 -2.252
H 2.765 1.042 -1.274
H 1.741 2.578 -1.201
H 0.668 -0.672 0.462
H 0.669 -0.654 -3.540
H 0.092 -1.118 -1.946
H 1.833 -0.988 -2.252

Changing bonds at start, saddle and product (Å; atoms numbered as listed): C5-C6 1.53, 2.10, 3.81; C7-H20 1.09, 1.45, 3.16; C2-H20 3.06, 1.29, 1.09


C[C@@H]1CN[C@H](F)C1(C)C → CC1CN=CC1(C)C.F (loss of hydrogen fluoride)

23
reactant, positions in Å
C 2.100 -0.054 0.031
C 0.715 -0.517 0.460
C 0.278 -1.768 -0.339
N -1.044 -1.426 -0.870
C -1.099 -0.029 -1.026
F -0.358 0.399 -2.161
C -0.435 0.511 0.236
C -1.437 0.411 1.386
C 0.008 1.958 0.079
H 2.824 -0.854 0.192
H 2.432 0.813 0.601
H 2.113 0.204 -1.028
H 0.748 -0.757 1.524
H 1.002 -1.962 -1.135
H 0.212 -2.658 0.284
H -1.315 -1.939 -1.694
H -2.112 0.330 -1.202
H -0.973 0.764 2.308
H -1.763 -0.617 1.533
H -2.316 1.027 1.194
H 0.696 2.089 -0.750
H -0.860 2.594 -0.098
H 0.491 2.306 0.993

23
transition state, 36.3 kcal/mol above the reactant
C 1.973 -0.183 0.925
C 0.574 -0.671 0.598
C 0.510 -1.583 -0.629
N -0.874 -1.410 -1.067
C -1.385 -0.304 -0.645
F -1.449 0.013 -2.890
C -0.477 0.426 0.286
C -1.179 0.948 1.531
C 0.091 1.592 -0.540
H 2.621 -1.022 1.179
H 1.961 0.494 1.777
H 2.417 0.341 0.080
H 0.189 -1.240 1.450
H 1.167 -1.243 -1.432
H 0.723 -2.626 -0.411
H -1.206 -1.632 -2.015
H -2.355 0.013 -0.988
H -0.457 1.442 2.182
H -1.647 0.141 2.093
H -1.944 1.678 1.268
H 0.572 1.239 -1.450
H -0.715 2.254 -0.849
H 0.800 2.155 0.066

23
product, -2.2 kcal/mol relative to the reactant
C 2.013 -0.113 0.938
C 0.606 -0.545 0.565
C 0.520 -1.371 -0.722
N -0.831 -1.133 -1.255
C -1.313 -0.102 -0.684
F -1.995 -2.554 -3.123
C -0.423 0.584 0.321
C -1.167 0.984 1.588
C 0.182 1.822 -0.347
H 2.638 -0.982 1.135
H 2.011 0.503 1.838
H 2.479 0.459 0.136
H 0.203 -1.159 1.375
H 1.242 -1.040 -1.474
H 0.673 -2.437 -0.568
H -1.566 -2.040 -2.446
H -2.298 0.267 -0.960
H -0.471 1.400 2.319
H -1.661 0.124 2.041
H -1.921 1.744 1.378
H 0.746 1.560 -1.241
H -0.607 2.516 -0.638
H 0.847 2.341 0.344

Bond lengths, start to saddle to product (Å; atoms in order): N4-H16 1.01, 1.03, 1.67; C5-F6 1.42, 2.27, 3.52; F6-H16 2.57, 1.88, 0.95